[1,3] hydrogen shift, calculated (electronic energies, gas phase; closed-shell steps only)

(reaction energy, barrier; kcal/mol)
C[C@H]1CC[C@@](N)(F)C(=S)N1 → C[C@H]1CC[C@@](N)(F)C(S)=N1: 11.8 ± 0.7, 38.3 ± 0.7
C/C(O)=C\C(C)(C)O → CC(=O)CC(C)(C)O: -15.0 ± 0.3, 56.7 ± 0.3
CC(=N)NCCl → C=C(N)NCCl: 10.0 ± 0.4, 64.9 ± 0.4
C=C(N)C(C)(F)CN → CC(=N)C(C)(F)CN: -3.8 ± 0.6, 65.3 ± 0.6
CCSC(C)(Br)C(C)=O → C=C(O)C(C)(Br)SCC: 10.8 ± 0.6, 73.2 ± 0.6
CCC1=C(C)NC(C)(C)C1C → [CH2-]C1=C(CC)C(C)C(C)(C)[NH2+]1: 56.6 ± 0.8, 79.1 ± 0.8